Loss of ammonia: 12 computed examples (gas phase, no zero-point energy; products apart; closed-shell steps only; from a machine-learned potential, ±0.6 kcal/mol)

reaction energy, barrier in kcal/mol
CCOCC(C)(N)CC>>C=C(CC)COCC.N  17.5  73.5
C=C(C)[C@H](N)[C@@H](C)PBr>>C=C(C)/C=C(/C)PBr.N  12.8  56.7
CSC(C)(C)N(C)N>>C=NC(C)(C)SC.N  -10.2  71.7
C[C@]1(N)CC[C@@]1(C)C1CC1>>C=C1CCC1(C)C1CC1.N  17.3  77.0
C=C(NN)C(C)(N)O>>C=C(NN)C(C)=O.N  5.0  37.6
CP(C)C(CC=O)CC(N)=O>>CP(C)C(C=C=O)CC=O.N  39.0  79.9
CC(N)CC=O>>C=CCC=O.N  18.0  74.0
CNC(N)[BH2-][N+]1=C(CN)CO1>>C/N=C/[BH2-][N+]1=C(CN)CO1.N  17.9  51.6
C[C@@H]1[C@@H](C)N[C@H](N)O[C@H]1C>>C[C@@H]1[C@@H](C)N=CO[C@H]1C.N  8.1  61.0
C=C(NN)C(C)(N)O>>C=C(O)C(=C)NN.N  18.5  74.4
CC1(C)CC(N)C1>>CC1(C)C=CC1.N  20.6  100.6
CC(=O)C(CC=O)CCN>>C=CC(CC=O)C(C)=O.N  13.9  72.4